Easiest reactions found, calculated (gas phase, electronic energies; products apart; closed-shell steps only; ±0.5 kcal/mol)

reaction, barrier, reaction energy (kcal/mol)
FC1(CCl)CCO1 >> Cl/C=C1\CCO1.F  56.2  22.1
FC1(CCl)CCO1 >> Cl/C=C1/CCO1.F  56.6  22.2
FC1(CCl)CCO1 >> C=C.O=C(F)CCl  60.9  3.4
FC1(CCl)CCO1 >> FC1(Cl)CCOC1  62.8  -7.7
FC1(CCl)CCO1 >> C=C(F)CCl.C=O  70.2  22.0
FC1(CCl)CCO1 >> FC1(Cl)CCCO1  71.4  -17.1
FC1(CCl)CCO1 >> OCC/C(F)=C\Cl  72.6  3.3